Loss of methanol: 6 computed examples (gas phase, electronic energies; products apart; closed-shell steps only; machine-learned potential, ±0.6 kcal/mol)

(reaction energy, barrier; kcal/mol)
CC[C@](C)(ON)[C@H](O)OC | CCC(C)(C=O)ON.CO | 16.2 | 47.1
COC1CC(=S)NN1 | CO.S=C1CC=NN1 | 6.6 | 53.0
CO[C@]1([C@@H](C)N)NCO[C@H]1F | CO.C[C@@H](N)C1=NCO[C@H]1F | 13.9 | 55.7
COC(=O)[C@H](C)[Si@H](C)O | CC(=C=O)[SiH](C)O.CO | 35.4 | 78.1
C=C(F)C(F)(CN)OC | C=C(F)/C(F)=C\N.CO | 21.2 | 81.4
COC(=O)C1=NNCC1 | CO.O=C=C1CCN=N1 | 45.5 | 102.9